Isomers, calculated energies in eV (electronic energies, gas phase; best shapes found)

C=CC(OC(C)=O)c1ccccc1  0.00
C=C/C=C1\C=CC=CC1OC(C)=O  1.11 ± 0.02
CC(=O)O[C@H]1[C@@H]2C[C@@H]3C=C[C@@]21C=C3  2.77 ± 0.03

---

O=C(CB(O)O)OC1CCOB1O  0.00
O=C(CB(O)O)OC/C=C/B(O)O  0.10 ± 0.04
OB(O)CC1(O)CC=C(B(O)O)O1  0.13 ± 0.04
C=CC(OC(=O)CB(O)O)B(O)O  0.24 ± 0.04
C[C@H]1O/C(=C/B(O)O)O[C@@H]1B(O)O  0.37 ± 0.04
C[C@H]1O/C(=C/B(O)O)O[C@H]1B(O)O  0.39 ± 0.04
C=C[C@H]1O[C@@](O)(CB(O)O)OB1O  0.60 ± 0.04
C=CC(O/C(O)=C\B(O)O)B(O)O  1.08 ± 0.04

---

CB(C)N(C)C  0.00
CBN(C)CC  0.30 ± 0.02
C=[N+](C)[BH-](C)C  1.46 ± 0.02
C[BH-]1C[N+]1(C)C  1.61 ± 0.02

---

C=C1C=CC[C@H]([C@H]2CO2)C1  0.00
C(=CC1CO1)=C1CCCC1  0.89 ± 0.02
C=CCC(=C)/C=C/C1CO1  1.00 ± 0.02
C=CCC(=C)C=C=CCO  1.05 ± 0.02

---

C=CC(=C)C(F)F  0.00
C=CC(C)=C(F)F  0.04 ± 0.02
FC(F)C1=CCC1  0.39 ± 0.02

---

FC1C=CCC1  0.00
C/C=C\C=C\F  0.68 ± 0.02
C=C/C=C\CF  0.80 ± 0.02
FCC1C=CC1  1.19 ± 0.02

---

CC(C)C1=CC(C)[Si](C)(C)C1  0.00
C=C(/C=C\[Si](C)(C)C)C(C)C  0.70 ± 0.03
CC(C)C1=CC([Si](C)(C)C)C1  0.92 ± 0.03

---

C[C@@H]1C(=O)OC[C@@H]1N  0.00
NC1CCC(=O)OC1  0.15 ± 0.02
N[C@H]1CO[C@@]2(O)C[C@@H]12  1.67 ± 0.02
N[C@@H](CO)[C@@H]1CC1=O  2.28 ± 0.02
N[C@@H](CO)[C@@H]1C=C1O  3.15 ± 0.02

---

C[C@]1(/C=C/N)CS[C@H]1S  0.00
CC(C=S)(CS)CC=N  0.09 ± 0.03
CC(C=S)(/C=C/N)CS  0.14 ± 0.03
C[C@]1(CS)[C@H](S)[C@H]1C=N  0.22 ± 0.03
C[C@]1(CS)[C@@H](S)[C@@H]1C=N  0.26 ± 0.03

---

NC1CCC(=O)C1  0.00
N=C1CCC(O)C1  0.34 ± 0.02
NC1=CCC(O)C1  0.42 ± 0.02
C=C1CCC(O)N1  0.47 ± 0.02
CC(=N)CCC=O  0.54 ± 0.02
C=C(N)CCC=O  0.69 ± 0.02
N=C1CCCOC1  0.72 ± 0.02
C=COCC(=C)N  1.48 ± 0.02
CC(=[NH2+])C/C=C\[O-]  2.40 ± 0.02